Loss of ethanol: 5 computed examples (gas phase, electronic energies; products apart; closed-shell steps only; machine-learned potential, ±0.5 kcal/mol)

barrier, reaction energy in kcal/mol
CCOC(=N)CC → CCC#N.CCO: 63.7, 11.8
CCOC(C)=N → CC#N.CCO: 64.6, 11.9
CCOC(=N)Cc1ccccc1 → CCO.N#CCc1ccccc1: 65.4, 14.3
C=C(Cl)C(=N)OCC → C=C(Cl)C#N.CCO: 70.3, 18.2
CCOC(C)=N → C=C=N.CCO: 81.3, 39.8